Computed reactions, easiest found (gas phase, no zero-point energy; relative to separate molecules; products apart, ions in contact; closed-shell steps only; from a machine-learned potential)

product, barrier, reaction energy (kJ/mol)

C=C1CCC(Cl)C1=C
C=C1C=CCC1=C.Cl	219 ± 2	59 ± 2  (loss of hydrogen chloride)
C=C1[C@@H](Cl)C[C@H]2C[C@@H]12	326 ± 9	33 ± 2
C=C=C(C)C/C=C/Cl	406 ± 9	129 ± 2
C=C=C(C)C(Cl)C=C	424 ± 9	129 ± 2

C[C@@]12C[C@@H]1OC[C@@H]2Cl
CC1=CCOC1CCl	258 ± 2	-41 ± 2
CC1=C(C)C(Cl)CO1	263 ± 9	-74 ± 2
C[C@]12C[C@@H](Cl)O[C@H]1C2	268 ± 2	-10 ± 2
C=C/C(C)=C\Cl.C=O	318 ± 9	80 ± 2  (loss of formaldehyde)
CC1(C(Cl)CO)C=C1	341 ± 2	136 ± 2

N#C[C@@H]1C[C@@H]1F.OC1=COCP1
N=C([C@H]1OCPC1=O)[C@@H]1C[C@@H]1F	75 ± 4	-77 ± 4  (addition)
O=C1PCO[C@@H]1/N=C/[C@@H]1C[C@@H]1F	152 ± 4	-71 ± 4  (addition)
O[C@H]1PCO[C@@H]1N=C=C1C[C@@H]1F	216 ± 4	55 ± 4  (addition)
N=C([C@@H]1C[C@@H]1F)P1COC=C1O	300 ± 4	-51 ± 4  (addition)

C=NC1=CC1.CN(O)C(F)Cl
C=NC1(ON(C)C(F)Cl)CC1	135 ± 3	-181 ± 3  (addition)
C=NC1(C(F)(Cl)N(C)O)CC1	189 ± 9	-211 ± 3  (addition)
C=NC1(CN(O)C(F)Cl)CC1	209 ± 9	-208 ± 3  (addition)
C/N=C1/C[C@@H]1[C@@](F)(Cl)N(C)O	228 ± 9	-173 ± 3  (addition)

C/N=C1\C(=S)C1C
C=N/C(C=S)=C\C	129 ± 9	-122 ± 2

CO/C(=C/SCN)CN
C=N.COC(C=S)CN	195 ± 3	119 ± 3
CO[C@@H]1[C@H](N)[C@@H]1SCN	303 ± 3	66 ± 3
COC1(CSCN)CN1	312 ± 3	63 ± 3

C=N/C=C(\C#CBr)C1(C)CS1
CC1(C2=C=C(Br)CN=C2)CS1	121 ± 3	-14 ± 4  (ring closure (ring of 6))
CC1=C(C#CBr)C=NCSC1	193 ± 9	-64 ± 3  ([1,5] shift of a group)
C=NC/C(C#CBr)=C(/C)C=S	220 ± 9	6 ± 3

CCC(C)N(CBr)C(N)N
C=NC(C)CC.NC=[NH2+].[Br-]	73 ± 3	11 ± 3
CCC(C)N(C=N)CBr.N	246 ± 3	27 ± 3  (loss of ammonia)
C/C=C/C.NC(N)NCBr	336 ± 3	70 ± 3

C[C-]1[S+]2NC12Br.O=C1ONC1O
CC1=C(Br)N(C(=O)C(O)NO)S1	145 ± 4	-93 ± 4
C=C1SN[C@@]1(Br)[C@@]1(O)ON[C@@H]1O	164 ± 4	-22 ± 4

CN(N)C(=O)N1C=C1
C=C=NC(=O)N(C)N	91 ± 9	-206 ± 2
C=NC(=O)N1C=C1.N	299 ± 2	62 ± 2  (loss of ammonia)

N=NCCCN.NCOP1BC1
NCCC/N=[NH+]\[BH2-]/C=P/OCN	114 ± 4	-158 ± 4

C/C(F)=C1\NS1.C=CCOC=O
C=CCO[C@@H]1O[C@@](C)(F)C(=N)S1	60 ± 9	-205 ± 4
C=CCOCOC1(C(=C)F)NS1	236 ± 4	4 ± 4  (addition)